Computed reactions, easiest found (gas phase, electronic energies; reactants and products apart; ±0.4 kcal/mol)

Start: CC(Cl)CN.[SiH4]

| product | barrier (kcal/mol) | reaction energy (kcal/mol) |
|---|---|---|
| CC(Cl)CN[SiH3].[H][H] | 44.1 | -6.5 |
| C[C@@H](Cl)[C@@H](N)[SiH3].[H][H] | 80.4 | 8.5 |